Computed reactions and their energies (electronic energies, gas phase; products apart; ±0.5 kcal/mol)

reaction, reaction energy (kcal/mol)
S=C1SNC1Cl>>S=C(Cl)/C=[NH+]\[S-]  6.6
S=C1SNC1Cl>>Cl.S=C1C=NS1  16.7
S=C1SNC1Cl>>ClSC1=CNS1  10.4
S=C1SNC1Cl>>N=CCl.S=C=S  -21.2
S=C1SNC1Cl>>N=C(Cl)C(=S)S  -16.7
S=C1SNC1Cl>>N=CC(=S)SCl  -11.5
C=CC(=N)SC(C)(N)NC>>C=CC(N)=S.CNC(C)=N  -3.0
C=CC(=N)SC(C)(N)NC>>C/N=C(\C)N.C=CC(N)=S  -0.7
C=CC(=N)SC(C)(N)NC>>C.C=CC(=N)SC(=N)NC  6.1
C#C/C(C)=N\OC=O>>CC(=C=CC=O)N=O  16.3
C#C/C(C)=N\OC=O>>C#C/C(C)=N\O.[C-]#[O+]  5.6